Easiest reactions found, calculated (gas phase, no zero-point energy; reactants and products apart; from a machine-learned potential, ±0.8 kcal/mol)

{"reactant": "CCC(=O)C=O.NN=C=C1CC1", "reactions_kcal_mol": [{"product": "CCC(=O)C(O)/C(=N/N)C1=CC1", "barrier": 31.7, "reaction_energy": -23.7, "type": "addition"}, {"product": "CCC(O)(C=O)/C(=N\\N)C1=CC1", "barrier": 35.4, "reaction_energy": -17.2, "type": "addition"}, {"product": "C=C1CC(C(=O)CC)O/C1=N\\N", "barrier": 39.7, "reaction_energy": -69.9}, {"product": "CC.O=CC(=O)NN=C=C1CC1", "barrier": 67.7, "reaction_energy": -11.8}]}